Calculated reactions, lowest barriers found (gas phase, electronic energies; products apart, ions in contact; closed-shell steps only)

**CC(=N)C(C)CC(C)=O**
  CC1=N[C@@](C)(O)C[C@@H]1C   Ea = 44.3 ± 0.6 kcal/mol, ΔE -6.0 ± 0.6 kcal/mol
  CC1=C[C@@H](C)[C@@H](C)NO1   Ea = 81.5 ± 2.1 kcal/mol, ΔE +40.9 ± 0.6 kcal/mol
  C=C(C)C(C)=N.CC=O   Ea = 81.5 ± 0.6 kcal/mol, ΔE +28.2 ± 0.6 kcal/mol  (loss of acetaldehyde)
  CC(=O)/N=C(/C)C(C)C   Ea = 92.7 ± 0.7 kcal/mol, ΔE -1.6 ± 0.6 kcal/mol
  C.CC(=O)CC(C)C#N   Ea = 100.0 ± 0.7 kcal/mol, ΔE +5.6 ± 0.6 kcal/mol  (loss of methane)
  CC#N.CCCC(C)=O   Ea = 103.1 ± 0.7 kcal/mol, ΔE +8.0 ± 0.6 kcal/mol

* * *

**CS[C@@H](CN)[C@@H](C)S**
  C=C(SC)C(C)S.N   Ea = 61.2 ± 0.6 kcal/mol, ΔE +13.6 ± 0.6 kcal/mol  (loss of ammonia)
  C=CC(CN)SC.S   Ea = 67.7 ± 0.7 kcal/mol, ΔE +21.6 ± 0.6 kcal/mol  (loss of hydrogen sulfide)
  C/C=C(/CN)SC.S   Ea = 71.0 ± 0.6 kcal/mol, ΔE +19.5 ± 0.6 kcal/mol  (loss of hydrogen sulfide)
  C/C(S)=C/CN.CS   Ea = 74.4 ± 0.6 kcal/mol, ΔE +20.5 ± 0.6 kcal/mol  (loss of methanethiol)
  CC(S)CC=N.CS   Ea = 76.3 ± 0.6 kcal/mol, ΔE +17.7 ± 0.6 kcal/mol  (loss of methanethiol)
  CC=S.CSCCN   Ea = 77.8 ± 0.6 kcal/mol, ΔE +22.5 ± 0.6 kcal/mol
  C.CSC(C=S)CN   Ea = 89.1 ± 2.1 kcal/mol, ΔE +18.4 ± 0.6 kcal/mol  (loss of methane)
  CSC(CN)CCS   Ea = 90.6 ± 0.6 kcal/mol, ΔE +0.2 ± 0.6 kcal/mol

* * *

**C#CC(C)(F)/C=C\C**
  C#CC(=C)/C=C\C.F   Ea = 57.5 ± 0.6 kcal/mol, ΔE +8.5 ± 0.6 kcal/mol  (loss of hydrogen fluoride)
  C#CC(C)=C=CC.F   Ea = 68.2 ± 0.6 kcal/mol, ΔE +19.1 ± 0.6 kcal/mol  (loss of hydrogen fluoride)
  C=C1CC=CC1(C)F   Ea = 76.6 ± 2.1 kcal/mol, ΔE -35.4 ± 0.6 kcal/mol

* * *

**N#CC#C[C@@]12CO[C@@H]1O2**
  C=C(C#CC#N)OC=O   Ea = 28.9 ± 0.6 kcal/mol, ΔE -43.6 ± 0.6 kcal/mol
  N#CC#CC1(C=O)CO1   Ea = 48.4 ± 2.1 kcal/mol, ΔE -19.7 ± 0.6 kcal/mol

* * *

**CC1=C(N)OC=CN1CN**
  C=N.CC1=C(N)OCC=N1   Ea = 46.9 ± 0.7 kcal/mol, ΔE +13.8 ± 0.7 kcal/mol
  C=N.CC1=NC=COC1N   Ea = 49.9 ± 0.7 kcal/mol, ΔE +11.6 ± 0.7 kcal/mol
  C=N.CC1[N-]C=COC1=[NH2+]   Ea = 53.0 ± 0.7 kcal/mol, ΔE +41.8 ± 0.7 kcal/mol

* * *

**CC#CC(=N)C(C)(C)S**
  CC(C)=S.CC=C=C=N   Ea = 53.0 ± 0.7 kcal/mol, ΔE +31.9 ± 0.6 kcal/mol
  CC1=CC(=N)C(C)(C)S1   Ea = 57.4 ± 0.6 kcal/mol, ΔE -38.0 ± 0.6 kcal/mol
  C=C=C=C(N)C(C)(C)S   Ea = 61.2 ± 0.7 kcal/mol, ΔE +12.3 ± 0.6 kcal/mol  ([1,5] hydrogen shift)
  C=C(C)S.CC=C=C=N   Ea = 69.7 ± 0.6 kcal/mol, ΔE +36.3 ± 0.6 kcal/mol

* * *

**NC([O-])CN=C=O**
  [O-]C1=NCC([O-])[NH2+]1   Ea = 4.8 ± 0.5 kcal/mol, ΔE +0.8 ± 0.5 kcal/mol  (ring closure (ring of 5))
  N#C[O-].NC1CO1   Ea = 21.8 ± 0.5 kcal/mol, ΔE -2.9 ± 0.5 kcal/mol
  [O-]C1=NCC(O)N1   Ea = 29.6 ± 0.5 kcal/mol, ΔE -19.3 ± 0.5 kcal/mol
  NC(O)/C=N\[C-]=O   Ea = 38.2 ± 0.5 kcal/mol, ΔE +21.8 ± 0.5 kcal/mol  ([1,3] hydrogen shift)

* * *

**CCCNC#CCCl**
  C=C=C=NCCC.Cl   Ea = 41.7 ± 0.6 kcal/mol, ΔE +17.1 ± 0.6 kcal/mol  (loss of hydrogen chloride)
  C=CC.N=C=CCCl   Ea = 49.0 ± 0.6 kcal/mol, ΔE +5.8 ± 0.6 kcal/mol  (loss of propene)
  ClCC1[C]NCCC1   Ea = 55.6 ± 0.6 kcal/mol, ΔE -6.0 ± 0.6 kcal/mol
  CCCN=C=CCCl   Ea = 72.8 ± 0.6 kcal/mol, ΔE -14.4 ± 0.6 kcal/mol
  C=NC#CCCl.CC   Ea = 99.3 ± 0.6 kcal/mol, ΔE +21.8 ± 0.6 kcal/mol  (loss of ethane)